Loss of formic acid, calculated (electronic energies, gas phase; products apart; from a machine-learned potential, ±0.5 kcal/mol)

(reaction energy, barrier; kcal/mol)
C/C=C\COCO>>C=CCC.O=CO  -10.6  45.6
CCP(CC)OC=O>>C/C=P\CC.O=CO  33.8  48.3
CC(C)(C#CO)OCO>>CC(C)=C=CO.O=CO  -19.0  39.0
C=CCCPC(O)O>>C=CCCP.O=CO  -1.4  48.8